Calculated reactions (gas phase, electronic energies; relative to separate molecules; ±0.6 kcal/mol)

reactant: C=C(C)[C:2]1=[CH:1]C1.F[B:3](F)[F:4]
product: C=C(C)[C@@:2]1([F:4])C[C@@H:1]1[B:3](F)F
bonds: broken B3-F4; formed C1-B3, C2-F4
barrier: 20.7 kcal/mol

reactant: C[C:1](C1=CC1)=[CH2:2].F[B:3](F)[F:4]
product: C[C:1](C1=CC1)([CH2:2][F:4])[B:3](F)F
bonds: broken B3-F4; formed C1-B3, C2-F4
barrier: 44.0 kcal/mol


reactant: CNC(=C(C)[CH3:2])/C(SC)=[N:1]/N
product: CN/C(C(C)=[CH2:2])=C(\SC)[NH:1]N
bonds: broken C2-H3; formed N1-H3
barrier: 42.3 kcal/mol

reactant: CN[C:1](/C(=N/N)SC)=[C:2](C)[CH3:3]
product: CN[C@:1]1(/C(=N/N)SC)[C@H:2](C)[CH2:3]1
bonds: broken C3-H4; formed C1-C3, C2-H4
barrier: 76.6 kcal/mol


reactant: C1[CH:1]=[CH:2]1.c1n[cH:4][nH][cH:3]1
product: C1=N[C@@H:4]2N[C@H:3]1[C@@H:1]1C[C@@H:2]12
bonds: formed C1-C3, C2-C4
barrier: 17.8 kcal/mol

reactant: C1=[CH:1][CH2:2]1.c1n[cH:4][cH:3][nH]1
product: C1=N[CH:4]([CH:1]2C=[CH:2]2)[CH2:3]N1
bonds: broken C2-H5; formed C1-C4, H5-C3
barrier: 37.7 kcal/mol

reactant: C1[CH:1]=[CH:2]1.c1n[cH:3]c[nH:4]1
product: C1=N[CH:3]([CH:1]2C[CH2:2]2)C=[N:4]1
bonds: broken N4-H5; formed C1-C3, C2-H5
barrier: 38.2 kcal/mol

reactant: C1[CH:1]=[CH:2]1.c1c[nH:4]c[n:3]1
product: c1c[n:4]c[n:3]1[CH:2]1C[CH2:1]1
bonds: broken N4-H5; formed C1-H5, C2-N3
barrier: 43.7 kcal/mol


reactant: C=CC[C:1]1=CC1.N[NH2:2]
product: C=CC[C:1]1([NH2+:2]N)[CH-]C1
bonds: formed C1-N2
barrier: 25.4 kcal/mol

reactant: C1=C(C[CH:1]=[CH2:2])C1.N[NH2:3]
product: N[NH:3][CH:1](CC1=CC1)[CH3:2]
bonds: broken N3-H4; formed C1-N3, C2-H4
barrier: 47.4 kcal/mol

reactant: C1=C(C[CH:1]=[CH2:2])C1.N[NH2:3]
product: N[NH:3][CH2:2][CH2:1]CC1=CC1
bonds: broken N3-H4; formed C1-H4, C2-N3
barrier: 53.2 kcal/mol